Calculated barriers (gas phase, no zero-point energy; relative to separate molecules; closed-shell steps only)

C=NN(N)O.OC1=NOC1S

| product | barrier (kcal/mol) |
|---|---|
| C=NN(N)O.O=C1NOC1S | 12.4 ± 0.8 |

C=C=C(Br)SC1(C)ONS1

| product | barrier (kcal/mol) |
|---|---|
| C=C=C(Br)SC(C)=O.N=S | 28.0 ± 2.1 |
| C=C=C(Br)/[S+]=C(\C)ON[S-] | 36.9 ± 2.1 |
| C=C=C(Br)SC(C)=S.N=O | 40.3 ± 2.1 |
| C=C1ONS1.C=CC(=S)Br | 41.9 ± 0.9 |

C#CC(CO)NC

| product | barrier (kcal/mol) |
|---|---|
| C=C=CNC.C=O | 46.4 ± 0.5 |
| C#C.C/N=C/CO | 59.8 ± 0.5 |
| C=C1OCC1NC | 77.1 ± 0.5 |
| C#CCNC.C=O | 90.0 ± 0.5 |

C[C@@H]1O[C@@H]1CP.[SiH3]C1CN1

| product | barrier (kcal/mol) |
|---|---|
| CC[C@@H](CP)O[SiH2][C@@H]1CN1 | 48.7 ± 0.7 |
| C[C@@H](CCP)O[SiH2][C@@H]1CN1 | 51.0 ± 0.7 |

OC1(O)OCN=NS1

| product | barrier (kcal/mol) |
|---|---|
| C=NN=S.O=C(O)O | 30.6 ± 0.6 |
| O=C(O)OC/N=N\S | 32.1 ± 0.6 |
| O.O=C1OCN=NS1 | 42.0 ± 0.6 |

NC1(CCl)CSCO1

| product | barrier (kcal/mol) |
|---|---|
| Cl.N=C1CCSCO1 | 60.5 ± 0.6 |
| [NH3+]C1(CCl)[CH-]SCO1 | 65.2 ± 0.6 |
| ClCC1=CSCO1.N | 68.0 ± 0.6 |
| [NH3+]C1([CH-]Cl)CSCO1 | 72.2 ± 0.6 |